Lowest calculated barriers found (gas phase, electronic energies; relative to separate molecules; products apart, ions in contact; closed-shell steps only)

{
 "reactant": "COC(C)OC[SiH3]",
 "reactions_ev": [
  {
   "product": "COC(C)O[SiH2]C",
   "barrier": 2.76,
   "reaction_energy": -2.11,
   "error": 0.02
  },
  {
   "product": "CC=O.COC[SiH3]",
   "barrier": 2.76,
   "reaction_energy": 0.5,
   "error": 0.02,
   "type": "loss of acetaldehyde"
  },
  {
   "product": "C.CC1OC[SiH2]O1",
   "barrier": 3.22,
   "reaction_energy": -1.63,
   "error": 0.02,
   "type": "loss of methane"
  }
 ]
}

{
 "reactant": "C=C(C#CN)C(=O)F",
 "reactions_ev": [
  {
   "product": "NC#CC1=C(F)OC1",
   "barrier": 2.64,
   "reaction_energy": 1.64,
   "error": 0.02,
   "type": "ring closure (ring of 4)"
  },
  {
   "product": "C=C1C(=C=N)C1(O)F",
   "barrier": 2.71,
   "reaction_energy": 1.78,
   "error": 0.02
  },
  {
   "product": "CC(=C=C=N)C(=O)F",
   "barrier": 2.97,
   "reaction_energy": 0.04,
   "error": 0.02,
   "type": "[1,5] hydrogen shift"
  },
  {
   "product": "C=C(C=C=N)C(=O)F",
   "barrier": 3.16,
   "reaction_energy": -0.58,
   "error": 0.02
  },
  {
   "product": "N=CC1=C(C(=O)F)C1",
   "barrier": 3.17,
   "reaction_energy": 0.69,
   "error": 0.03
  },
  {
   "product": "C=C=C=C=N.O=CF",
   "barrier": 4.22,
   "reaction_energy": 1.57,
   "error": 0.03
  }
 ]
}

{
 "reactant": "C=C(C)[C@H](SC)[C@@H](C)ON",
 "reactions_ev": [
  {
   "product": "C=C(C)/C(=C/C)SC.NO",
   "barrier": 2.95,
   "reaction_energy": 0.62,
   "error": 0.03
  },
  {
   "product": "CS[C@H]1[C@@H](C)CC[C@H]1ON",
   "barrier": 4.67,
   "reaction_energy": -0.56,
   "error": 0.03
  }
 ]
}

{
 "reactant": "CC/C(SCOC)=C(\\C)O",
 "reactions_ev": [
  {
   "product": "CCC(SCOC)C(C)=O",
   "barrier": 2.64,
   "reaction_energy": -0.24,
   "error": 0.03,
   "type": "[1,3] hydrogen shift"
  },
  {
   "product": "CCC(=S)C(C)=O.COC",
   "barrier": 2.8,
   "reaction_energy": 0.71,
   "error": 0.09
  },
  {
   "product": "C.C=C(O)C(=C)SCOC",
   "barrier": 3.85,
   "reaction_energy": 1.07,
   "error": 0.09,
   "type": "loss of methane"
  },
  {
   "product": "C=C=C(CC)SCOC.O",
   "barrier": 3.86,
   "reaction_energy": 1.56,
   "error": 0.03,
   "type": "loss of water"
  },
  {
   "product": "C.CCC(=C=O)SCOC",
   "barrier": 4.16,
   "reaction_energy": 0.84,
   "error": 0.03,
   "type": "loss of methane"
  }
 ]
}

{
 "reactant": "CCO/C(=C(/C)F)C(F)F",
 "reactions_ev": [
  {
   "product": "C=C.CC(F)C(=O)C(F)F",
   "barrier": 2.04,
   "reaction_energy": 0.42,
   "error": 0.03,
   "type": "loss of ethylene"
  },
  {
   "product": "C=C(F)/C(=C\\F)OCC.F",
   "barrier": 3.56,
   "reaction_energy": 0.85,
   "error": 0.03,
   "type": "loss of hydrogen fluoride"
  }
 ]
}

{
 "reactant": "C=NB(C)CC.NN1C=CC1Br",
 "reactions_ev": [
  {
   "product": "C=NB(CC)[N+]1(N)C=CC1C.[Br-]",
   "barrier": 2.3,
   "reaction_energy": -0.71,
   "error": 0.04
  }
 ]
}

{
 "reactant": "C=C1OC1(F)Cl.O=C(O)/C=C/S",
 "reactions_ev": [
  {
   "product": "O=C(O)[C@H](C=S)C[C@@H]1O[C@]1(F)Cl",
   "barrier": 1.23,
   "reaction_energy": -1.42,
   "error": 0.04,
   "type": "addition"
  },
  {
   "product": "C[C@]1([C@H](C=S)C(=O)O)O[C@]1(F)Cl",
   "barrier": 1.25,
   "reaction_energy": -1.43,
   "error": 0.04,
   "type": "addition"
  },
  {
   "product": "OC1=C[C@H](S)C[C@]2(O1)O[C@@]2(F)Cl",
   "barrier": 1.48,
   "reaction_energy": -1.02,
   "error": 0.04,
   "type": "[4+2] cycloaddition"
  },
  {
   "product": "C[C@]1(S/C=C/C(=O)O)O[C@@]1(F)Cl",
   "barrier": 1.91,
   "reaction_energy": -1.47,
   "error": 0.04,
   "type": "addition"
  }
 ]
}

{
 "reactant": "C=CC(C)OP(S)OC",
 "reactions_ev": [
  {
   "product": "C=CC(C)O.COP=S",
   "barrier": 1.44,
   "reaction_energy": 0.96,
   "error": 0.03
  },
  {
   "product": "C=CC(C)OP=S.CO",
   "barrier": 1.44,
   "reaction_energy": 0.94,
   "error": 0.03,
   "type": "loss of methanol"
  },
  {
   "product": "COP1OC(C)CCS1",
   "barrier": 2.43,
   "reaction_energy": -0.69,
   "error": 0.03
  },
  {
   "product": "C=CC=C.COP(O)S",
   "barrier": 2.52,
   "reaction_energy": 0.59,
   "error": 0.03,
   "type": "loss of butadiene"
  },
  {
   "product": "C=CC(C)OP(C)(=O)S",
   "barrier": 3.11,
   "reaction_energy": -1.41,
   "error": 0.09,
   "type": "[1,2] shift of a group"
  }
 ]
}